Calculated reactions (gas phase, no zero-point energy; closed-shell steps only; machine-learned potential)

# N=C1CC=CCC1

| product | barrier (kcal/mol) | kind |
|---|---|---|
| N[C@]12CC=C[C@H]1C2 | 68.3 ± 0.5 |  |
| C1=C[C@H]2N[C@H]2CC1 | 69.1 ± 2.1 |  |
| C/C=C\CCC#N | 98.3 ± 0.5 |  |

# O/C(CCS)=C(\O)C(O)Cl

| product | barrier (kcal/mol) | kind |
|---|---|---|
| Cl.O=C/C(O)=C(/O)CCS | 18.4 ± 0.7 | loss of hydrogen chloride |
| O/C=C(\O)C(O)(Cl)CCS | 30.1 ± 0.7 | [1,3] shift of a group |
| C=C(O)[C@H](O)[C@@H](O)Cl.C=S | 37.9 ± 0.7 |  |
| C=C(O)[C@H](O)[C@H](O)Cl.C=S | 44.2 ± 0.7 |  |

# C=C1OC(=O)[SiH2]C2C=C12

| product | barrier (kcal/mol) | kind |
|---|---|---|
| C=C1O[SiH2]C2C=C12.[C-]#[O+] | 25.9 ± 0.7 | loss of carbon monoxide |
| C=C=C1[C@@H]2OC(=O)[SiH2][C@H]12 | 52.4 ± 0.6 | [3,3] sigmatropic shift |
| O=C1OC(=C2C=C2)C[SiH2]1 | 70.2 ± 0.7 | [1,5] shift of a group |
| CC1=C2C=C2[SiH2]C(=O)O1 | 85.8 ± 0.6 | [1,5] hydrogen shift |

# C[C@]1(N)CC(=O)N(O)[C@H]1S

| product | barrier (kcal/mol) | kind |
|---|---|---|
| CC1(N)CC(=O)[NH+](O)C1[S-] | 45.1 ± 0.7 | [1,3] hydrogen shift |
| CC(N)(C=S)C/C(O)=N/O | 55.9 ± 0.7 |  |
| CC1(N)CC(=O)[NH+]([O-])C1S | 61.1 ± 0.7 | [1,2] hydrogen shift |
| C=C(O)N(O)C(S)C(C)=N | 61.2 ± 0.7 |  |
| CC1(N)CC(=O)N=C1S.O | 71.3 ± 0.7 | loss of water |
| C[C@@]1([C@H](S)NO)CC(=O)N1 | 75.1 ± 0.7 |  |
| CC1(N)C=NC(=O)C1.OS | 75.7 ± 2.1 |  |
| CC(N)(CC=O)/C(S)=N/O | 83.1 ± 0.7 |  |
| C[C@]1(N)C=C(O)N(O)[C@H]1S | 83.2 ± 0.7 | [1,3] hydrogen shift |

# CCC1=COCC1(C)N

| product | barrier (kcal/mol) | kind |
|---|---|---|
| CCc1cocc1C.N | 67.9 ± 0.6 | loss of ammonia |
| CC[C@H]1C=[O+][CH-][C@]1(C)N | 71.5 ± 0.7 | hydrogen shift |
| C=C1COC=C1CC.N | 73.1 ± 0.6 | loss of ammonia |
| CC/C(N)=C(\C=O)CC | 74.1 ± 0.6 |  |
| CC/C(=C/OC)C(C)=N | 99.5 ± 0.6 |  |
| C=C(CC)C(C)(N)C=O | 104.2 ± 2.1 |  |

# C=C(CC)/C(F)=C1/NO1

| product | barrier (kcal/mol) | kind |
|---|---|---|
| C=C(CC)C1(F)OC1=N | 10.2 ± 2.1 | [1,3] shift of a group |
| C=C(CC)C1(F)NC1=O | 10.6 ± 2.1 | [1,3] shift of a group |
| C=C(CC)[C@]1(F)[C@@H]2ON21 | 64.6 ± 0.6 |  |